Isomers, calculated energies in kcal/mol (gas phase, no zero-point energy; best shapes found; ±0.7 kcal/mol)

isomer,energy
C=C/C(=N\N)C(C)C(=O)P,0.0
C/C=C(\N=N)C(C)C(=O)P,3.0
C/C=C(\N=N)C(C)C(O)=P,7.4
C/C=C1\[N-][NH2+]CC1C(=O)P,22.6
C/C=C1/C(C)C(=O)[PH2]2NN12,27.6